Isomers, calculated energies in eV (electronic energies, gas phase; best shapes found; ±0.03 eV)

isomer,energy
C=C(CC)NC(F)CBr,0.00
CC/C(C)=N\C(F)CBr,0.01
[CH-]=C(CC)[NH2+]C(F)CBr,3.35

isomer,energy
O[C@@H]1CCC[C@H]1S,0.00
CCC(O)C(C)=S,0.35
C=C(S)C(O)CC,0.64

isomer,energy
CC[C@@](C)(Cl)[C@@H](C)Br,0.00
CC[C@@](C)(Br)[C@@H](C)Cl,0.01
CC(C)C(C)(Cl)CBr,0.10
CCC(Cl)(Br)C(C)C,0.16

isomer,energy
CC1(CN)C=NCN/C1=C/N,0.00
C[C@@]1(CN)[C@H]2N=CN[C@]21CN,0.05
C[C@@]1(CN)[C@@H]2N=CN[C@@]21CN,0.09
C=NCC(C)(CN)C(=N)C=N,0.44